Loss of ethylene: 10 computed examples (electronic energies, gas phase; products apart; closed-shell steps only)

barrier, reaction energy in kcal/mol
C#C/C(=C\C)SCC>>C#CC(=S)CC.C=C  49 ± 1  26 ± 1
CC/C(C#CO)=N/C(C)Br>>C=C.CC(Br)N=C=C=CO  55 ± 1  25 ± 1
C=C[Si](C)(C)CC(C)C>>C=C.C=[Si](C)CC(C)C  91 ± 1  53 ± 1
CCC([SiH2]C)C(C)=O>>C=C.C[SiH2]/C=C(\C)O  62 ± 1  35 ± 1
CC=C=C(CC)C(O)=S>>C=C.CCC#CC(O)=S  62 ± 1  32 ± 1
C=C(F)C(C)NCC>>C=C.C=C(F)C(C)N  73 ± 1  19 ± 1
C/C=C(\OCC)C(C)C>>C/C=C(\O)C(C)C.C=C  69 ± 1  15 ± 1
CCC([SiH3])(S)C(C)=O>>C/C(O)=C(/[SiH3])S.C=C  57 ± 1  32 ± 1
C=C(OCO)C(C)([SiH3])CC>>C/C([SiH3])=C(\C)OCO.C=C  59 ± 1  24 ± 1
C=CO/C(=C\CC)C[SiH3]>>C/C=C/C(=O)C[SiH3].C=C  63 ± 2  3 ± 1